Substituent effects on [R]CC(O)(CO)OC (loss of methanol), computed (gas phase, electronic energies; lowest routes found; from a machine-learned potential)

R = trifluoromethyl: COC(O)(CO)CC(F)(F)F → CO.O=C(CO)CC(F)(F)F

barrier, kJ/mol
C#CCC(O)(CO)OC → C#CCC(=O)CO.CO: 195 ± 2
COC(O)(CO)CC(F)(F)F → CO.O=C(CO)CC(F)(F)F: 187 ± 3
COC(O)(CO)CC#N → CO.N#CCC(=O)CO: 181 ± 3
COC(O)(CO)CCO → CO.O=C(CO)CCO: 196 ± 2
COC(C)(O)CO → CC(=O)CO.CO: 176 ± 1